Calculated start, saddle point and product (gas phase, no zero-point energy; ±0.5 kcal/mol)

SC1(Cl)[CH-][NH+]=CC1 → SC1=CNC(Cl)C1

Reactant (Å):
S 0.42 -0.37 -2.44
C 0.43 -0.11 -0.67
Cl 2.15 -0.63 -0.00
C -0.58 -0.89 0.18
C -0.74 -0.00 1.37
N -0.37 1.21 0.96
C 0.17 1.28 -0.29
H 1.10 -1.52 -2.41
H -1.52 -0.89 -0.39
H -0.28 -1.91 0.38
H -1.31 -0.15 2.26
H -0.48 2.03 1.53
H 0.75 2.13 -0.57

Transition state (Å), 0 kcal/mol above it:
S 0.24 -0.39 -2.49
C 0.27 -0.07 -0.76
Cl 2.20 -0.68 -0.09
C -0.58 -0.88 0.21
C -0.61 0.01 1.40
N -0.30 1.22 0.97
C 0.09 1.27 -0.34
H 0.98 -1.50 -2.43
H -1.59 -0.92 -0.21
H -0.22 -1.89 0.38
H -0.98 -0.17 2.40
H -0.33 2.03 1.56
H 0.54 2.16 -0.74

Product (Å), at -34 kcal/mol:
S -0.18 -0.25 -2.74
C -0.11 0.06 -1.02
Cl 1.59 -0.63 1.80
C -0.52 -0.91 0.06
C -0.11 -0.15 1.32
N -0.17 1.22 0.92
C 0.08 1.26 -0.46
H 0.81 -1.15 -2.80
H -1.60 -1.05 0.04
H -0.04 -1.89 -0.00
H -0.70 -0.36 2.21
H 0.34 1.87 1.50
H 0.32 2.19 -0.95

Bond lengths, start to saddle to product (Å; atoms in order): C2–Cl3 1.92, 2.13, 3.36; Cl3–C5 3.25, 3.25, 1.84